Easiest reactions found, calculated (gas phase, no zero-point energy; relative to separate molecules; products apart, ions in contact; closed-shell steps only)

product, barrier, reaction energy (kcal/mol)

C[C@@]1(F)S[C@](C)(F)[C@H]1O
C=C(F)[C@H](O)[C@@](C)(F)S	66 ± 1	12 ± 1
C[C@H](F)S[C@@](C)(F)C=O	87 ± 1	5 ± 1

C#C/C(CN)=N\C(=O)N=S
NCC1=C=C[S+]=NC([O-])=N1	13 ± 2	2 ± 2  (ring closure (ring of 7))
NCC1=C=C[N+](=S)C([O-])=N1	27 ± 2	-2 ± 2  (ring closure (ring of 6))
NCC1=C=COC(N=S)=N1	32 ± 2	20 ± 2  (ring closure (ring of 6))

SOC1ON(OCl)O1
O=NOC(OS)OCl	16 ± 2	-44 ± 1
O=COS.O=NOCl	22 ± 1	-46 ± 1  (retro-[2+2] cycloaddition)

N=C1C=NC=N1.O=C1C(F)=C1S
NC1=[N+]=CN=C1.O=C1C(F)=C1[S-]	13 ± 1	6 ± 1  (hydrogen transfer between molecules)
N=C1N=CN[C@H]1[C@]1(F)C(=O)C1=S	15 ± 1	-15 ± 1  (addition)
O=C=C(F)C#[S+].[NH-]c1cnc[nH]1	19 ± 2	-1 ± 2
N=C1N=CN2[C@H]1[C@]2(F)C(S)=C=O	24 ± 1	-34 ± 1
FC1=C(S)[C@]12NC1=N[C@@H](N=C1)O2	65 ± 1	56 ± 1  ([4+2] cycloaddition)

PSC1(Br)CCO1
POCCC(=S)Br	53 ± 1	-5 ± 1
C=C.O=C(Br)SP	54 ± 1	-2 ± 1  (retro-[2+2] cycloaddition)
O=C(CCBr)SP	59 ± 1	-28 ± 1
C=C(Br)SP.C=O	61 ± 2	16 ± 1  (retro-[2+2] cycloaddition)
S=[PH2]C1(Br)CCO1	61 ± 2	-5 ± 1  ([1,2] shift of a group)
BrC1=CCO1.PS	64 ± 1	32 ± 1
OC/C=C(\Br)SP	90 ± 1	-4 ± 1

C#C[C@H](C)[C@](C)(F)Cl
C#C/C(C)=C(/C)F.Cl	55 ± 1	17 ± 1  (loss of hydrogen chloride)
C#CC(C)C(=C)F.Cl	55 ± 1	22 ± 1  (loss of hydrogen chloride)
C#C/C(C)=C(\C)Cl.F	63 ± 1	11 ± 1  (loss of hydrogen fluoride)
C#CC(C)C(=C)Cl.F	64 ± 1	18 ± 1  (loss of hydrogen fluoride)
C=C(F)Cl.C=C=CC	70 ± 1	31 ± 1
C#C[C@](C)(F)[C@H](C)Cl	78 ± 1	3 ± 1